Computed activation energies (gas phase, no zero-point energy; closed-shell steps only)

C#CN1CNC=CN1C

| product | barrier (kcal/mol) |
|---|---|
| C/N=C/C1C=C=NCN1 | 19.2 ± 0.6 |
| C=C=NCN/C=C\N=C | 29.1 ± 2.2 |
| C=C=NN(C)/C=C\N=C | 41.5 ± 0.7 |

* * *

C=NC(=C=N)C=O

| product | barrier (kcal/mol) |
|---|---|
| C=NC1=COC1=N | 21.8 ± 0.5 |
| C=N/C(C#N)=C/O | 23.6 ± 0.5 |
| N=C1CN=C1C=O | 33.4 ± 0.5 |
| C/N=C(\C#N)C=O | 34.4 ± 0.5 |
| C=NC1(C=O)C=N1 | 60.0 ± 0.5 |

* * *

C/N=C(\CCl)C[N+](=O)[O-]

| product | barrier (kcal/mol) |
|---|---|
| C/N=C1/C=[N+]([O-])OC1.Cl | 55.1 ± 0.6 |
| C[N-]/C(=C/Cl)C[N+](=O)O | 60.9 ± 2.1 |
| C/N=C(\CCl)CON=O | 63.1 ± 0.6 |
| C=[N+]=C(CCl)CN([O-])O | 65.8 ± 0.6 |
| C/N=C(/C=[N+](/[O-])O)CCl | 66.0 ± 0.6 |